Lowest calculated barriers found (electronic energies, gas phase; reactants and products apart; closed-shell steps only; from a machine-learned potential)

reaction, reaction energy, barrier (kcal/mol)
C=C(C)CSC1CON1C>>C=C(C)CS/C=N\C.C=O  -27.7 ± 0.7  39.5 ± 2.1
C=C(C)CSC1CON1C>>C=C(C)CN(C)OCC=S  -3.1 ± 0.7  59.5 ± 0.7
C=C(C)CSC1CON1C>>C=C(C)CCON(C)C=S  -16.7 ± 0.7  65.5 ± 2.1
N#CCC#CCS>>C=C=C(S)CC#N  -3.3 ± 0.5  58.9 ± 0.6
N#CCC#CCS>>C=C=C=CC#N.S  25.4 ± 0.5  63.4 ± 0.5
N#CCC#CCS>>N#CC/C=C1\CS1  -11.3 ± 0.5  63.9 ± 0.5
N#CCC#CCS>>C=C=C=CS.[C-]#[NH+]  47.3 ± 0.5  64.5 ± 0.5
N#CCC#CCS>>N=C1CC1=C=CS  42.0 ± 0.5  68.6 ± 0.5
N#CCC#CCS>>SCC#CC1C=N1  40.7 ± 0.5  78.5 ± 2.1
N[C@H]1C[C@@]1(Cl)NC=O>>C=C(NC=O)C(N)Cl  -13.3 ± 0.6  30.0 ± 0.6
N[C@H]1C[C@@]1(Cl)NC=O>>N[C@H]1C[C@@]1(Cl)/N=C/O  10.1 ± 0.6  48.1 ± 0.6
N[C@H]1C[C@@]1(Cl)NC=O>>Cl.NC1C/C1=N/C=O  36.3 ± 0.6  49.3 ± 0.6
N[C@H]1C[C@@]1(Cl)NC=O>>Cl.NC1C=C1NC=O  39.0 ± 0.6  57.1 ± 0.6
CCC(=N)NO.N=C([SiH3])CO>>CC/C(=N/O)NC(N)([SiH3])CO  -20.4 ± 0.8  16.0 ± 0.8
CCC(=N)NO.N=C([SiH3])CO>>CCC(NO)NN/C([SiH3])=C\O  11.3 ± 0.8  50.6 ± 0.8
BSC1CCC(O)=C1N>>BSC1(O)CCC=C1N  2.4 ± 0.6  42.4 ± 0.6
BSC1CCC(O)=C1N>>BSC(CC)C(N)=C=O  21.6 ± 0.6  89.0 ± 0.6
BSC1CCC(O)=C1N>>BSCCCC(O)=C=N  34.7 ± 0.6  113.9 ± 0.6
N=NC=O.OC1=CSCC1>>NN(C=O)C1SCCC1=O  -44.5 ± 0.7  8.9 ± 0.7